Calculated barriers for different R in [R]C=C with hydrazine (addition) (gas phase, no zero-point energy; relative to separate molecules; closed-shell steps only; lowest routes found; ±0.5 kcal/mol)

R = carbamoyl: C=CC(N)=O.NN → NNCCC(N)=O

R,barrier / kcal/mol,reaction energy / kcal/mol
carbamoyl,40.2,-19.7
ethynyl,41.6,-19.0
vinyl,48.4,-16.1
allyl,52.8,-20.1
cyclobutyl,53.9,-18.5